Easiest reactions found, calculated (gas phase, electronic energies; closed-shell steps only; ±0.6 kcal/mol)

**CN1[C@@H]2C(=N)CC[C@@H]21**
  C=NC1C=C(N)CC1   Ea = 57 kcal/mol   energy change -11 kcal/mol
  C=NC1CCCC1=N   Ea = 73 kcal/mol   energy change -12 kcal/mol
  CN1C2=C(N)CCC21   Ea = 74 kcal/mol   energy change +45 kcal/mol  ([1,3] hydrogen shift)
  CC[C@H]1[C@@H](C#N)N1C   Ea = 95 kcal/mol   energy change 0 kcal/mol